Computed reactions, easiest found (electronic energies, gas phase; reactants and products apart; machine-learned potential)

**C=P.Cc1ccc(CN=C=O)cc1**

| product | barrier (kJ/mol) | reaction energy (kJ/mol) |
|---|---|---|
| CC1=C[C@H]2CP[C@@H]1C=C2CN=C=O | 73 ± 4 | -42 ± 4 |
| C=P[C@H]1C=C(CN=C=O)C=C[C@@H]1C | 187 ± 4 | 28 ± 4 |
| C=PO/C=N/Cc1ccc(C)cc1 | 189 ± 4 | -53 ± 4 |
| C=PC(=O)NCc1ccc(C)cc1 | 199 ± 4 | -85 ± 4 |

**NC(N)(O)F**

| product | barrier (kJ/mol) | reaction energy (kJ/mol) |
|---|---|---|
| F.NC(N)=O | 77 ± 1 | -32 ± 1 |
| N.NC(=O)F | 157 ± 1 | -12 ± 1 |
| N=C(N)F.O | 233 ± 1 | 49 ± 1 |
| F.N=C(N)O | 237 ± 2 | 30 ± 1 |

**COC(OC)=C(C=N)OCN**

| product | barrier (kJ/mol) | reaction energy (kJ/mol) |
|---|---|---|
| C=N.COC(OC)C(=O)C=N | 185 ± 3 | 52 ± 3 |
| CN/C=C(/OCN)C(=O)OC | 214 ± 4 | -133 ± 3 |
| COC(CN)(OC)C(=O)C=N | 224 ± 3 | -47 ± 3 |